Isomers, calculated energies in eV (gas phase, no zero-point energy; best shapes found; from a machine-learned potential, ±0.03 eV)

C=C1C[C@@H](F)O[C@@]12CN2  0.00
C=C=C(C=N)OC(C)F  0.66
C#C[C@@]1(O[C@@H](C)F)CN1  1.39
C=C1N2C[C@]12O[C@@H](C)F  1.82

---

N#CC/C(F)=C/C(=S)Cl  0.00
N#C/C=C(F)\C=C(/S)Cl  0.05
N#CCC(F)(Cl)C=C=S  0.19
N#CCC(F)=C=C(S)Cl  0.98